[R]C(Cl)CCN (loss of hydrogen chloride): calculated barriers against R (electronic energies, gas phase; products apart; closed-shell steps only; lowest routes found; from a machine-learned potential, ±0.04 eV)

R = phenoxy: NCCC(Cl)Oc1ccccc1 → Cl.NC/C=C/Oc1ccccc1

| R | barrier relative to R = H (eV) | reaction energy (eV) |
|---|---|---|
| 4-cyanophenyl | -0.31 | 0.71 |
| 2-furyl | -0.69 | 0.62 |
| 4-chlorophenyl | -0.31 | 0.72 |
| phenoxy | -0.73 | 0.93 |
| H | 0.00 | 0.86 |
(R = H: 2.58 eV)